Computed reactions and their energies (gas phase, electronic energies; products apart; closed-shell steps only; from a machine-learned potential)

Start: O=C1C[C@H]2COC[C@@H]2[C@H](Cl)S1
→ O=C=C[C@H]1COC[C@@H]1[C@@H](S)Cl: ΔE 1.15 ± 0.03 eV
→ OC1=C[C@H]2COC[C@@H]2[C@H](Cl)S1: ΔE 0.70 ± 0.03 eV
→ O=CC[C@H]1COC[C@@H]1C(=S)Cl: ΔE 0.89 ± 0.03 eV
→ OC(=S)CC1COC/C1=C/Cl: ΔE 0.74 ± 0.03 eV
→ C=C1[C@H](CO)CC(=O)S[C@H]1Cl: ΔE 0.34 ± 0.03 eV
→ C=C1CC(=O)S[C@@H](Cl)[C@H]1CO: ΔE 0.38 ± 0.03 eV

* * *

Start: S=C1OC=C1Cl
→ O=CC(Cl)=C=S: ΔE -0.82 ± 0.02 eV

* * *

Start: C[Si](C)(O)C=C=O
→ C#CO[Si](C)(C)O: ΔE 0.58 ± 0.02 eV
→ CC(=O)/C=[Si](\C)O: ΔE 1.27 ± 0.02 eV
→ C.C[Si](=O)C=C=O: ΔE 1.66 ± 0.02 eV

* * *

Start: O=C=C1[C@H](O)N2C[C@@H]12
→ O=C=C=CC/N=C/O: ΔE -0.74 ± 0.02 eV
→ O=C=C(C=O)C1CN1: ΔE -1.08 ± 0.02 eV

* * *

Start: CNC1(S)CCCC1=O
→ C[NH2+]C1([S-])CCCC1=O: ΔE 0.64 ± 0.03 eV
→ C/N=C1\CCCC1=O.S: ΔE 0.94 ± 0.03 eV
→ CNC1=CCCC1=O.S: ΔE 0.50 ± 0.03 eV
→ CNC(=S)CCCC=O: ΔE 0.05 ± 0.03 eV
→ CCC/C(=[NH+]\C)C([O-])=S: ΔE 0.58 ± 0.03 eV

* * *

Start: C=C(O)CC#CC
→ C=C=CC.C=C=O: ΔE 0.82 ± 0.01 eV
→ C=C=C1CC1(C)O: ΔE 0.93 ± 0.01 eV
→ CC#CCC(C)=O: ΔE -0.50 ± 0.01 eV
→ C#CCC#CC.O: ΔE 1.40 ± 0.01 eV
→ C#CO.C=C=CC: ΔE 2.27 ± 0.01 eV

* * *

Start: CC/C=C(/C)O
→ CCCC(C)=O: ΔE -0.46 ± 0.01 eV
→ C.C=CC(C)=O: ΔE 0.43 ± 0.01 eV
→ C=C=CCC.O: ΔE 1.31 ± 0.01 eV
→ C.CCC=C=O: ΔE 0.70 ± 0.01 eV
→ CC#CCC.O: ΔE 1.16 ± 0.01 eV

* * *

Start: C=C(O)C[Si](C)(C)C
→ CC(=O)C[Si](C)(C)C: ΔE -0.57 ± 0.02 eV
→ C=C=C.C[Si](C)(C)O: ΔE 0.32 ± 0.02 eV
→ C=C(C)O.C=[Si](C)C: ΔE 2.30 ± 0.02 eV
→ C=C=C[Si](C)(C)C.O: ΔE 1.16 ± 0.03 eV
→ C=C=O.C[Si](C)(C)C: ΔE 0.70 ± 0.02 eV

* * *

Start: COC(=O)/C=C(/O)CC=O
→ COC(=O)/C=C(O)\C=C/O: ΔE 0.03 ± 0.02 eV
→ C=CO.COC(=O)C=C=O: ΔE 1.09 ± 0.02 eV
→ COC(=O)[C@H]1C(=O)C[C@@H]1O: ΔE 0.25 ± 0.02 eV
→ CO.O=C=C/C(O)=C/C=O: ΔE 1.22 ± 0.02 eV
→ COC(=O)CC(=O)CC=O: ΔE -0.23 ± 0.02 eV
→ COC1=CC(O)CC(=O)O1: ΔE 0.23 ± 0.02 eV
→ COC(O)=C=C(O)CC=O: ΔE 1.93 ± 0.02 eV
→ CO/C(O)=C\C(=O)CC=O: ΔE 0.68 ± 0.02 eV

* * *

Start: C=C(O)Cc1cccs1
→ CC(=O)Cc1cccs1: ΔE -0.47 ± 0.03 eV
→ C=C([O-])CC1C=CC=[S+]1: ΔE 2.38 ± 0.09 eV
→ C=C1C=CCS1.C=C=O: ΔE 1.41 ± 0.03 eV
→ C=C=Cc1cccs1.O: ΔE 1.16 ± 0.03 eV
→ C#CCc1cccs1.O: ΔE 1.36 ± 0.03 eV
→ C=C=O.Cc1cccs1: ΔE 0.69 ± 0.03 eV

* * *

Start: C#CC/C=C(\O)Cc1cccs1
→ C#C.C=CC(=O)Cc1cccs1: ΔE 0.78 ± 0.04 eV
→ C#CCCC(=O)Cc1cccs1: ΔE -0.43 ± 0.04 eV
→ C#CCC=C=O.C=C1C=CCS1: ΔE 1.58 ± 0.04 eV
→ O/C(=C\C1C=C1)Cc1cccs1: ΔE 0.88 ± 0.04 eV

* * *

Start: CC/C=C(\O)CNC(C)=O
→ CC/C=C1/CNC(C)(O)O1: ΔE 0.59 ± 0.03 eV
→ CC[C@H]1C(=O)CN[C@@]1(C)O: ΔE 0.13 ± 0.03 eV
→ CC/C=C(\O)C/N=C(\C)O: ΔE 0.68 ± 0.03 eV
→ CCCC(=O)C/N=C(/C)O: ΔE 0.23 ± 0.03 eV
→ CCC/C(O)=C\N=C(\C)O: ΔE 0.69 ± 0.03 eV
→ CCCC(=O)CNC(C)=O: ΔE -0.36 ± 0.03 eV
→ CC[C@H]1O[C@H](C)NCC1=O: ΔE 0.58 ± 0.03 eV
→ C.CC/C=C(\O)CN=C=O: ΔE 0.91 ± 0.03 eV